Computed reactions, easiest found (gas phase, no zero-point energy; reactants and products apart; closed-shell steps only; machine-learned potential)

reaction, reaction energy, barrier (kJ/mol)
C=CC#N.C[C@@H]1ON[C@H]1O>>C=CC(=N)O[C@@H]1NO[C@H]1C,-36 ± 3,220 ± 3
C/N=C(\[SiH3])[SiH](C)C(C)(N)N>>C/N=C1\[SiH2]N[C@@](C)(N)[Si@@H]1C.[H][H],0 ± 3,193 ± 3
C/N=C(\[SiH3])[SiH](C)C(C)(N)N>>C/N=C/[Si@@H](C)[C@@](C)(N)N[SiH3],-60 ± 3,221 ± 3
C/N=C(\[SiH3])[SiH](C)C(C)(N)N>>C/N=C(\[SiH3])[SiH](C)C(C)=N.N,55 ± 3,228 ± 3
C/N=C(\[SiH3])[SiH](C)C(C)(N)N>>CN[C@@]1([SiH3])N[C@](C)(N)[Si@H]1C,45 ± 3,230 ± 9
CC1(C#N)C=C[C]O1>>C/C(C#N)=C\C=C=O,-187 ± 2,29 ± 2
CC(=O)C#CC(C)C=O>>CC(O)=C=C=C(C)C=O,29 ± 2,226 ± 2
CC(=O)C#CC(C)C=O>>CC(=O)c1cc(C)co1,-159 ± 2,235 ± 2
CC(=O)C#CC(C)C=O>>CC(=O)C1=C=C(C)CO1,137 ± 2,238 ± 2
CC(=O)C#CC(C)C=O>>CC(=O)C#C/C(C)=C\O,-6 ± 2,281 ± 2
CC(=O)C#CC(C)C=O>>C=CC#CC(C)=O.C=O,123 ± 2,322 ± 2